Calculated reaction path (gas phase, no zero-point energy; ±0.7 kcal/mol)

CCC#CCN1C=C1CC → C=C=C(CC)C1N=C1CC ([3,3] sigmatropic shift)

23
reactant, positions in Å
C 0.242 3.476 1.524
C 1.091 2.215 1.673
C 0.304 0.993 1.515
C -0.380 0.003 1.395
C -1.155 -1.223 1.200
N -0.589 -2.219 0.246
C 0.912 -2.283 0.222
C 0.374 -1.646 -0.750
C 0.253 -0.925 -2.023
C -0.713 -1.630 -2.972
H 0.857 4.367 1.651
H -0.222 3.513 0.540
H -0.550 3.494 2.270
H 1.893 2.218 0.932
H 1.573 2.205 2.652
H -1.286 -1.735 2.154
H -2.151 -0.973 0.831
H 1.701 -2.738 0.785
H 1.242 -0.825 -2.470
H -0.108 0.083 -1.806
H -0.833 -1.056 -3.888
H -0.345 -2.622 -3.230
H -1.688 -1.747 -2.504

23
transition state, 12.3 kcal/mol above the reactant
C 0.869 2.977 1.579
C 1.400 1.546 1.608
C 0.320 0.556 1.464
C -0.860 0.163 1.576
C -1.564 -0.987 1.063
N -0.505 -1.840 0.306
C 0.903 -1.240 0.436
C 0.229 -1.217 -0.698
C -0.059 -0.648 -2.026
C -0.914 -1.579 -2.879
H 1.684 3.693 1.676
H 0.350 3.168 0.642
H 0.163 3.140 2.391
H 2.118 1.402 0.800
H 1.941 1.364 2.539
H -1.968 -1.633 1.836
H -2.356 -0.736 0.357
H 1.765 -1.635 0.939
H 0.882 -0.410 -2.522
H -0.584 0.298 -1.868
H -1.147 -1.111 -3.832
H -0.396 -2.516 -3.071
H -1.848 -1.812 -2.371

23
product, -41.5 kcal/mol relative to the reactant
C 0.715 2.187 2.773
C 1.433 1.228 1.840
C 0.541 0.546 0.833
C -0.751 0.764 0.756
C -2.044 0.948 0.670
N 0.628 -1.865 -0.158
C 1.202 -0.424 -0.081
C 0.486 -1.099 -1.144
C -0.158 -1.069 -2.473
C -0.925 -2.351 -2.760
H 1.419 2.642 3.469
H 0.226 2.982 2.213
H -0.050 1.669 3.348
H 2.218 1.755 1.292
H 1.941 0.449 2.415
H -2.735 0.330 1.228
H -2.458 1.730 0.045
H 2.284 -0.368 -0.110
H 0.619 -0.892 -3.220
H -0.814 -0.196 -2.503
H -1.359 -2.321 -3.757
H -0.269 -3.216 -2.693
H -1.727 -2.486 -2.038

Changing bonds at start, saddle and product (Å; atoms numbered as listed): C5-N6 1.49, 1.56, 3.97; C3-C7 3.57, 2.15, 1.49